Calculated reaction energies (gas phase, no zero-point energy; reactants and products apart; closed-shell steps only; ±3 kJ/mol)

Start: C=C(S)NCC.CC[SiH](C)F

| product | reaction energy (kJ/mol) | kind |
|---|---|---|
| C=C(S)N(CC)[Si](C)(F)CC.[H][H] | -39 |  |
| CCC[C@](S)(NCC)[Si@@H](C)F | -73 |  |

Start: [BH3-]/[O+]=C(/F)CCC(=O)O

| product | reaction energy (kJ/mol) | kind |
|---|---|---|
| BO[C@]1(F)CC[C@@H](O)O1 | -97 |  |
| BO/C(F)=C\CC(=O)O.[H][H] | +42 | loss of hydrogen |
| [BH3-][OH+]C1(F)CC=C(O)O1 | +127 |  |

Start: CC(C#N)Oc1ccccc1

| product | reaction energy (kJ/mol) | kind |
|---|---|---|
| CC=C=NC1C=CC=CC1=O | +169 | [3,3] sigmatropic shift |
| CC(=O)C#N.c1ccccc1 | +34 |  |
| N#C[C@H]1C[C@@H]2C=CCC=C2O1 | +75 |  |
| CC(C#N)OC1=CC=C=CC1 | +322 |  |

Start: N#CC(CCc1ccccc1)CC(=O)O

| product | reaction energy (kJ/mol) | kind |
|---|---|---|
| N=C1OC(=O)CC1CCc1ccccc1 | +5 |  |